Loss of ethane, calculated (gas phase, electronic energies; products apart; closed-shell steps only; machine-learned potential)

barrier, reaction energy in eV
- CCS/C(=C\N)CC → CC.CCC(=S)C=N: 2.79 ± 0.09, +0.82 ± 0.02
- C[BH2-][O+](C)COC[Si](C)(C)C → BOCOC[Si](C)(C)C.CC: 3.57 ± 0.03, -1.03 ± 0.03
- CCC(O)(C#CCl)CCl → CC.O=C(C#CCl)CCl: 4.11 ± 0.03, +0.72 ± 0.03
- CCC(O)C(N)=C=O → CC.NC(=C=O)C=O: 4.12 ± 0.02, +0.28 ± 0.02
- CCN(C)C(C)(CC)CC → C/C=C(\C)N(C)CC.CC: 4.18 ± 0.09, +0.62 ± 0.03
- CCO[C@H]1C[C@@H]1[C@@](N)(Cl)CC → CC.CCO[C@H]1C[C@@H]1C(=N)Cl: 4.68 ± 0.03, +0.73 ± 0.03